[R]NC(N)=S ([1,3] hydrogen shift): computed barriers against R (gas phase, no zero-point energy; closed-shell steps only; lowest routes found; from a machine-learned potential)

R = bromo: NC(=S)NBr → [NH3+]/C([S-])=N/Br

R,barrier / kJ/mol,reaction energy / kJ/mol
4-cyanophenyl,181 ± 4,106 ± 4
4-(trifluoromethyl)phenyl,184 ± 4,109 ± 4
2-thienyl,184 ± 3,104 ± 3
tert-butyl,185 ± 2,114 ± 2
chloro,185 ± 1,98 ± 2
4-chlorophenyl,185 ± 3,111 ± 3
2-furyl,185 ± 3,103 ± 3
4-pyridyl,186 ± 3,112 ± 3
hydroxy,186 ± 2,93 ± 2
4-fluorophenyl,186 ± 3,112 ± 3
chloromethyl,188 ± 2,111 ± 2
bromo,188 ± 1,102 ± 2
phenyl,189 ± 3,117 ± 3
cyanomethyl,190 ± 2,105 ± 2
4-methylphenyl,190 ± 3,118 ± 3
vinyl,190 ± 2,114 ± 2
4-aminophenyl,191 ± 3,118 ± 3
4-methoxyphenyl,191 ± 4,116 ± 4
isopropyl,193 ± 2,118 ± 2
methyl,193 ± 1,118 ± 2
ethyl,193 ± 2,119 ± 2
difluoromethyl,194 ± 2,110 ± 2
2-hydroxyethyl,194 ± 2,116 ± 2
isopropenyl,194 ± 2,125 ± 2
cyclobutyl,194 ± 2,119 ± 2
acetoxy,195 ± 2,108 ± 2
amino,195 ± 2,107 ± 2
propargyl,195 ± 2,117 ± 2
cyano,196 ± 2,103 ± 2
allyl,197 ± 2,121 ± 2
mercapto,197 ± 1,107 ± 2
trifluoromethyl,198 ± 2,111 ± 2
aminomethyl,199 ± 2,124 ± 2
benzyl,199 ± 3,120 ± 3
methoxymethyl,200 ± 2,126 ± 2
fluoro,201 ± 1,104 ± 2
carboxymethyl,201 ± 2,123 ± 2
trifluoromethoxy,201 ± 3,101 ± 3
methoxy,203 ± 2,118 ± 2
cyclopropyl,203 ± 2,122 ± 2
2-oxopropyl,205 ± 2,128 ± 2
fluoromethyl,205 ± 2,125 ± 2
phenoxy,205 ± 3,111 ± 3
dimethylphosphino,208 ± 2,126 ± 2
dimethylamino,209 ± 2,132 ± 2
silyl,209 ± 2,127 ± 2
methylthio,210 ± 2,121 ± 2
methylsulfonyl,212 ± 2,103 ± 2
dihydroxyboryl,221 ± 2,149 ± 2
methoxycarbonyl,242 ± 2,146 ± 2
acetyl,246 ± 2,141 ± 2